Loss of hydrogen cyanide: 9 computed examples (gas phase, no zero-point energy; closed-shell steps only; ±0.6 kcal/mol)

barrier in kcal/mol
C[C@H](C=N)[C@H]1CCO1 | C#N.CCC1CCO1 | 103.8
CC(=C=NC#N)C(N)N | C#N.CC(C#N)=C(N)N | 60.0
C=NC(C=O)(CC)/C(Cl)=C/O | C#N.CCC(=C\O)/C(Cl)=C/O | 48.5
C=NCC(=C)C(C)F | C#N.C=C(C)C(C)F | 45.5
C=NC(C)(C)C=O | C#N.CC(C)=CO | 47.4
C=C1[C@H](N)[C@H]1C=N | C#N.CC1=CC1N | 51.9
CCC(=C=CC=N)CN | C#CC(CC)CN.C#N | 46.1
C=NOB(C)C(=C=O)[SiH2]NO | C#N.CB(O)C(=C=O)[SiH2]NO | 56.1
C=NOC(=C)CO | C#N.CC(=O)CO | 24.5